Addition: 10 computed examples (electronic energies, gas phase; relative to separate molecules; closed-shell steps only; from a machine-learned potential, ±0.03 eV)

reaction energy in eV
- C=C(O)NCl.CNCOC=O → C=C(NCl)OC(O)OCNC: 0.19
- C/C(Br)=C1\NP1.C=C(C#N)CS → C[C@](Br)(C[C@H](C#N)CS)C1=NP1: -1.41
- C=C=CC1CS1.CNC(O)C=S → C#C[C@H](SC[C@H](O)NC)[C@@H]1CS1: -0.81
- CSN(C)N.O=C(O)Br → CSN(N)CC(O)(O)Br: -0.11
- C=C(O)CP.OB1CC=CO1 → O=C(CP)CC1COB(O)C1: -1.38
- C=C=CC(O)=S.ClC1C=CN1 → C=C[C@H](C(O)=S)[C@@H]1C=N[C@@H]1Cl: -1.75
- CN(N)[SiH3].FC1C2=CNN21 → CN(N)[SiH2][C@]12CNN1[C@H]2F: -2.95
- C=C(N)N(C)O.OC1=C(F)C1O → CN(O)[C@](C)(N)OC1=C(F)[C@@H]1O: -0.96
- C/C(F)=C/CO.O[C@H]1NC[C@H]1P → C[C@H](F)[C@@H](CO)O[C@H]1NC[C@H]1P: -0.73
- CC#CC#CN.NCOC=C=O → CC#CC(=C=N)C(=O)COCN: -2.09